Calculated relative energies of isomers, kJ/mol (gas phase, no zero-point energy; best shapes found; from a machine-learned potential, ±3 kJ/mol)

Nc1ccc(CCO)cc1  0
NC1=CC=C2CCOC2C1  98
N=C1C=CC(CCO)=CC1  120
NC1=C[C@H]2OCC[C@@H]2C=C1  130

C=Cc1ccsn1  0
C=C1SC=CC1=N  41
C=C=C1C=CSN1  193
C#CC1=CCSN1  203
C=C1N/C1=C\C=S  266
C=C=C1C[C]SN1  345

OCCc1ccncc1  0
C1=NCC2OCCC2=C1  104
C1=C[C@H]2CCO[C@@H]2C=N1  133
C1=CC2(CC=N1)CCO2  172

OC(F)Cc1ccco1  0
OC(F)/C=C1/C=CCO1  66
O/C=C\C=C=CC(O)F  161